Calculated start, saddle point and product (gas phase, no zero-point energy; machine-learned potential, ±3 kJ/mol)

CN(C(=O)CNO)C1=C(O)C1 → CN(C1=C(O)C1)C1(O)CNO1

Start (Å)
C -1.47 1.23 0.60
N -0.52 0.43 -0.15
C 0.63 -0.09 0.37
O 1.36 -0.82 -0.29
C 0.93 0.27 1.81
N 2.23 -0.25 2.17
O 2.11 -1.67 2.28
C -0.84 0.02 -1.44
C -0.50 -0.65 -2.48
O 0.36 -1.44 -3.12
C -1.77 0.14 -2.63
H -1.98 0.64 1.37
H -0.97 2.07 1.08
H -2.21 1.61 -0.09
H 0.12 -0.11 2.44
H 0.97 1.36 1.92
H 2.43 0.02 3.13
H 2.32 -1.94 1.38
H 1.07 -1.59 -2.48
H -2.73 -0.38 -2.61
H -1.77 1.05 -3.23

Saddle point (Å), 211 kJ/mol above the start
C -1.54 0.94 0.77
N -0.48 0.31 -0.02
C 0.75 0.11 0.46
O 1.62 -0.43 -0.38
C 1.24 0.81 1.70
N 2.12 -0.22 2.22
O 1.37 -1.38 1.73
C -0.82 -0.28 -1.23
C -0.46 -0.92 -2.29
O 0.46 -1.56 -2.99
C -1.82 -0.29 -2.37
H -1.76 0.34 1.64
H -1.25 1.94 1.07
H -2.42 1.00 0.13
H 0.39 1.02 2.35
H 1.75 1.75 1.45
H 2.03 -0.25 3.23
H 1.97 -1.11 0.31
H 1.26 -1.54 -2.45
H -2.71 -0.91 -2.30
H -1.94 0.60 -2.99

Product (Å), 113 kJ/mol from the start
C -1.41 0.47 1.04
N -0.41 0.35 -0.01
C 0.92 0.13 0.44
O 1.71 -0.13 -0.66
C 1.47 1.14 1.46
N 1.53 0.05 2.47
O 1.08 -0.92 1.43
C -0.81 -0.42 -1.09
C -0.55 -1.08 -2.17
O 0.36 -1.61 -3.00
C -1.91 -0.50 -2.13
H -1.50 -0.45 1.63
H -1.18 1.30 1.69
H -2.37 0.67 0.56
H 0.82 1.97 1.71
H 2.46 1.50 1.20
H 0.71 0.12 3.07
H 2.53 -0.49 -0.31
H 1.22 -1.42 -2.61
H -2.78 -1.13 -1.95
H -2.13 0.38 -2.75

Bond lengths, start to saddle to product (Å; atoms in order): O7–H18 0.96, 1.56, 2.31; C3–O7 2.89, 2.05, 1.46; O4–H18 2.23, 1.03, 0.96